Isomers, calculated energies in kcal/mol (electronic energies, gas phase; best shapes found; machine-learned potential, ±0.6 kcal/mol)

isomer,energy
N=C1C=C(C=S)SCC1,0.0
NC1=C=C(C=S)SCC1,34.3
N/C(C#CC=S)=C/CS,41.0
N=C(C#CC=S)CCS,42.0

---

isomer,energy
C=C(C)CN(C)C(=O)CC(=O)OC,0.0
COC(=O)CC(=O)N(C)CC1CC1,9.1
CO/C(O)=C/C(=O)N(C)CC1CC1,16.9